Computed reactions, easiest found (electronic energies, gas phase; products apart; closed-shell steps only)

From OC1CN1Oc1ccccc1
1. O=C1C=CC=CC1C/N=C/O; Ea = 32.5 ± 0.8 kcal/mol, reaction energy -43.8 ± 0.8 kcal/mol
2. O=C1C=CC=CC1.OC1C=N1; Ea = 39.9 ± 0.8 kcal/mol, reaction energy 9.0 ± 0.8 kcal/mol
3. O=C1C=CC=CC1.OC1=NC1; Ea = 42.8 ± 0.8 kcal/mol, reaction energy 4.5 ± 0.8 kcal/mol
4. O=CCNOc1ccccc1; Ea = 45.9 ± 0.8 kcal/mol, reaction energy -16.0 ± 0.8 kcal/mol
From C=CCC1CN1C=C
1. C=C/C=C/C/N=C\C; Ea = 33.0 ± 0.6 kcal/mol, reaction energy -17.0 ± 0.6 kcal/mol
2. C=C/C=C\C/N=C\C; Ea = 33.9 ± 0.7 kcal/mol, reaction energy -16.3 ± 0.6 kcal/mol
3. C=C/C=C\C/N=C/C; Ea = 41.1 ± 0.6 kcal/mol, reaction energy -19.2 ± 0.6 kcal/mol
4. C=CCC1CC=NC1; Ea = 43.7 ± 2.1 kcal/mol, reaction energy -34.1 ± 0.6 kcal/mol  ([1,3] shift of a group)
5. C1=NC[C@H]2C[C@H]2CC1; Ea = 44.2 ± 0.6 kcal/mol, reaction energy -24.7 ± 0.6 kcal/mol
6. C=CCC(=C)/N=C\C; Ea = 51.4 ± 2.1 kcal/mol, reaction energy -18.7 ± 0.6 kcal/mol
7. C=C/C=C/CNC=C; Ea = 60.8 ± 0.6 kcal/mol, reaction energy -16.5 ± 0.6 kcal/mol
From COCN1CC1C1CC1
1. C=NCC(OC)C1CC1; Ea = 57.0 ± 0.6 kcal/mol, reaction energy -10.7 ± 0.6 kcal/mol
2. CO/C=N/CCC1CC1; Ea = 61.9 ± 0.7 kcal/mol, reaction energy -26.0 ± 0.6 kcal/mol
3. CO/C=N/C(C)C1CC1; Ea = 66.7 ± 2.1 kcal/mol, reaction energy -28.4 ± 0.6 kcal/mol
4. C=NCCC1CC1.C=O; Ea = 70.8 ± 0.7 kcal/mol, reaction energy -0.6 ± 0.6 kcal/mol  (loss of formaldehyde)
5. COCNCC=C1CC1; Ea = 73.3 ± 0.6 kcal/mol, reaction energy 3.0 ± 0.6 kcal/mol
From Fc1ccc(N2C[C@H]2[C@@H]2CO2)cc1
1. CC(=O)C1CN1c1ccc(F)cc1; Ea = 62.1 ± 2.2 kcal/mol, reaction energy -29.7 ± 0.9 kcal/mol
2. OC/C=C1\CN1c1ccc(F)cc1; Ea = 71.1 ± 0.9 kcal/mol, reaction energy -3.0 ± 0.9 kcal/mol